Calculated relative energies of isomers, kcal/mol (gas phase, no zero-point energy; best shapes found; machine-learned potential)

isomer,energy
CCCC1CCOC1,0.0
CCC[C@@H]1CO[C@@H]1C,15.2 ± 0.3
CC/C=C/COCC,15.5 ± 0.3

---

isomer,energy
N=C(Cl)C(Cl)CF,0.0
N=C(Cl)C(F)CCl,0.3 ± 0.5
N/C(Cl)=C(/Cl)CF,6.6 ± 0.5
FC[C@@]1(Cl)N[C@@H]1Cl,20.9 ± 0.5

---

isomer,energy
Cc1cccc([N+]#N)c1,0.0
N#[N+]C1=CC=C[C@@H]2C[C@H]12,33.2 ± 0.6
C[C@@]12C=C([N+]#N)[C@H]3[C@@H]1[C@H]32,69.6 ± 0.7

---

isomer,energy
CC1(C)O[C@@H](N)O[C@H]1F,0.0
CC(C)(OC=N)C(O)F,5.2 ± 0.6
CC(C)(O)C(F)OC=N,8.7 ± 0.6